Calculated reaction energies (gas phase, no zero-point energy; products apart; closed-shell steps only; machine-learned potential, ±0.6 kcal/mol)

CN/C(=C(\F)[CH2:1]C)[CH2:2][F:3] → CNC(/C(F)=[CH:1]/C)=[CH2:2].[FH:3] (loss of hydrogen fluoride): broken C1-H4, C2-F3; formed F3-H4; reaction energy 5.6 kcal/mol

CN/C(=C(\F)[CH2:1]C)[CH2:2][F:3] → CNC(/C(F)=[CH:1]\C)=[CH2:2].[FH:3] (loss of hydrogen fluoride): broken C1-H4, C2-F3; formed F3-H4; reaction energy 8.8 kcal/mol